Easiest reactions found, calculated (gas phase, electronic energies; relative to separate molecules; closed-shell steps only; ±3 kJ/mol)

Start: N[C@@H]1OCN2CC[C@H]12

| product | barrier (kJ/mol) | reaction energy (kJ/mol) |
|---|---|---|
| N=CC1CCN1CO | 235 | 39 |

Start: CC#CC(O)O.CCO/C=C/F

| product | barrier (kJ/mol) | reaction energy (kJ/mol) |
|---|---|---|
| C=C=C(C(O)O)C(CF)OCC | 158 | -119 |

Start: O=C(Br)CCC1=CN=CC1

| product | barrier (kJ/mol) | reaction energy (kJ/mol) |
|---|---|---|
| O=C(Br)CCC1=CCN=C1 | 116 | -7 |
| O=C(Br)CCC1C=CN=C1 | 127 | 11 |
| O[C@@]1(Br)CCC2=CC=N[C@H]21 | 195 | 12 |
| O=C(Br)[C@@H]1C[C@]12C=NCC2 | 287 | 35 |
| Br[C@@H]1CCC2=CC=N[C@H]2O1 | 297 | 26 |
| BrC1=CCC2(CC=NC2)O1 | 311 | 56 |
| O=C(Br)C/C=C1/C=NCC1 | 338 | 4 |

Start: CC1=CN=NC1.S=C1C[C@@H]2O[C@H]12

| product | barrier (kJ/mol) | reaction energy (kJ/mol) |
|---|---|---|
| C[C@]12C=NN(C1)[C@@]1(C[C@@H]3O[C@@H]31)S2 | 52 | -100 |